Loss of ketene, calculated barrier and reaction energy (electronic energies, gas phase; products apart; closed-shell steps only; ±0.6 kcal/mol)

(barrier, reaction energy; kcal/mol)
C#CC(C)(C)CC(=O)F>>C=C=O.CC(C)=C=CF  79.1  41.6
C=C(CC(C)=O)N(C)SS>>C=C(C)N(C)SS.C=C=O  58.2  29.1
C#COC(=C)C(=C)PC>>C#CC(=C)PC.C=C=O  42.7  -2.5
C=C(OCC)OC(C)=S>>C=C=O.CCOC(C)=S  50.9  2.9
CC(=O)NC(=O)S>>C=C=O.N=C(O)S  50.8  48.1
CC(=O)C1(C)CCSC1>>C=C=O.CC1CCSC1  89.8  29.0
CC(=O)C(C)=C=CC(C)=S>>C=C=O.CC#CCC(C)=S  66.1  36.3
C#CC(=O)C(O)C=C=O>>C#CC(=O)C=O.C=C=O  64.8  19.6